Lowest calculated barriers found (gas phase, electronic energies; products apart; closed-shell steps only; machine-learned potential)

# CNC(Br)(C#N)C(C)=O

| product | barrier (kJ/mol) | reaction energy (kJ/mol) |
|---|---|---|
| Br.C/N=C(\C#N)C(C)=O | 105 ± 3 | 66 ± 3 |
| C/N=C(/Br)C(C)=O.[C-]#[NH+] | 255 ± 3 | 174 ± 3 |
| CNC(=C=NBr)C(C)=O | 260 ± 9 | 142 ± 9 |
| C=N.CC(=O)C(Br)=C=N | 297 ± 3 | 182 ± 3 |
| C=C=O.CNC(Br)=C=N | 330 ± 3 | 257 ± 3 |
| C=C(O)C(Br)(C#N)NC | 340 ± 3 | 57 ± 3 |

# CC[C@H](NC)C(=O)[C@H](C)N=O

| product | barrier (kJ/mol) | reaction energy (kJ/mol) |
|---|---|---|
| CCC(NC)C(=O)/C(C)=N\O | 238 ± 3 | -71 ± 3 |
| C=C.C[NH2+]/C=C(\[O-])C(C)N=O | 244 ± 3 | 197 ± 3 |

# C=CC(CF)OC/C=C/C(F)(F)F

| product | barrier (kJ/mol) | reaction energy (kJ/mol) |
|---|---|---|
| C=CC(=O)CF.C=CCC(F)(F)F | 190 ± 4 | -5 ± 4 |
| C/C=C\CF.O=C/C=C/C(F)(F)F | 192 ± 4 | 17 ± 4 |
| C=CC(=C)OC/C=C/C(F)(F)F.F | 284 ± 4 | 12 ± 4 |
| C=CC(CF)OCC=C=C(F)F.F | 371 ± 4 | 203 ± 4 |

# C=CCOC([SiH3])C=C

| product | barrier (kJ/mol) | reaction energy (kJ/mol) |
|---|---|---|
| C/C=C/[SiH3].C=CC=O | 171 ± 2 | -21 ± 2 |
| C=CC.C=CC(=O)[SiH3] | 173 ± 2 | 5 ± 2 |
| [SiH3]C1=CCCCCO1 | 183 ± 2 | -109 ± 2 |
| C=CCO[C@H]1[SiH2][C@@H]1C | 230 ± 3 | 40 ± 2 |

# C=C[C@H](OC/C=C/[C@H]1CO1)[N+](=O)[O-]

| product | barrier (kJ/mol) | reaction energy (kJ/mol) |
|---|---|---|
| C=C[C@@H]1OC[C@H]2ON1O[C@@H]2[C@H]1CO1 | 136 ± 4 | -23 ± 4 |
| C=C[C@H](OC/C=C/[C@H]1CO1)ON=O | 182 ± 4 | -7 ± 4 |
| C=C=COC/C=C/C1CO1.O=NO | 219 ± 4 | 126 ± 4 |
| C=CC=O.O=NOC/C=C/C1CO1 | 265 ± 4 | 25 ± 4 |
| C=C/C(OC/C=C/C1CO1)=[N+](/[O-])O | 274 ± 4 | 38 ± 4 |

# C=CC(OC/C=C/N)[N+](=O)[O-]

| product | barrier (kJ/mol) | reaction energy (kJ/mol) |
|---|---|---|
| N/C=C/CO/C=C\CON=O | 144 ± 3 | 11 ± 3 |